Computed reactions, easiest found (electronic energies, gas phase; relative to separate molecules; products apart, ions in contact; closed-shell steps only; machine-learned potential)

{
  "reactant": "CC12[BH2-][S+]1C2.NCOCCS",
  "reactions_kcal_mol": [
    {
      "product": "C=C(C)[BH2-]/[S+]=C/CS.NCO",
      "barrier": 78.9,
      "reaction_energy": 14.4,
      "error": 0.8
    }
  ]
}

* * *

{
  "reactant": "C=C1CNCP1.FC1C=C1S",
  "reactions_kcal_mol": [
    {
      "product": "F[C@@H]1[C@H](S)[C@H]1CC1=PCNC1",
      "barrier": 19.6,
      "reaction_energy": -41.4,
      "error": 0.8,
      "type": "addition"
    },
    {
      "product": "F[C@@H]1C(=S)[C@@H]1C[C@@H]1CNCP1",
      "barrier": 25.5,
      "reaction_energy": -27.6,
      "error": 0.8,
      "type": "addition"
    },
    {
      "product": "C[C@@]1([C@H]2C(=S)[C@@H]2F)CNCP1",
      "barrier": 25.9,
      "reaction_energy": -28.9,
      "error": 0.8,
      "type": "addition"
    },
    {
      "product": "C[C@@]1([C@@H]2C(=S)[C@H]2F)CNCP1",
      "barrier": 26.7,
      "reaction_energy": -28.7,
      "error": 0.8,
      "type": "addition"
    },
    {
      "product": "F[C@@H]1C(=S)[C@H]1C[C@@H]1CNCP1",
      "barrier": 28.6,
      "reaction_energy": -26.9,
      "error": 0.8,
      "type": "addition"
    }
  ]
}

* * *

{
  "reactant": "N=C(O)OC1(Cl)CON1",
  "reactions_kcal_mol": [
    {
      "product": "ClC1=NOC1.NC(=O)O",
      "barrier": 21.0,
      "reaction_energy": -15.3,
      "error": 0.6
    },
    {
      "product": "Cl.N=C(O)OC1=NOC1",
      "barrier": 32.3,
      "reaction_energy": 5.2,
      "error": 0.6,
      "type": "loss of hydrogen chloride"
    },
    {
      "product": "NC(=O)OC1(Cl)CON1",
      "barrier": 34.2,
      "reaction_energy": -22.7,
      "error": 0.7,
      "type": "[1,3] hydrogen shift"
    },
    {
      "product": "ClC1=CON1.NC(=O)O",
      "barrier": 42.1,
      "reaction_energy": -0.9,
      "error": 0.6
    }
  ]
}

* * *

{
  "reactant": "CC(Cl)/C=C/O",
  "reactions_kcal_mol": [
    {
      "product": "C/C=C/C(O)Cl",
      "barrier": 36.4,
      "reaction_energy": 0.9,
      "error": 0.4,
      "type": "[1,3] shift of a group"
    },
    {
      "product": "C/C=C/C=O.Cl",
      "barrier": 42.2,
      "reaction_energy": 7.3,
      "error": 0.4,
      "type": "loss of hydrogen chloride"
    },
    {
      "product": "CC(Cl)CC=O",
      "barrier": 60.5,
      "reaction_energy": -8.0,
      "error": 0.4,
      "type": "[1,3] hydrogen shift"
    },
    {
      "product": "C#CC(C)Cl.O",
      "barrier": 80.8,
      "reaction_energy": 30.6,
      "error": 0.4,
      "type": "loss of water"
    }
  ]
}

* * *

{
  "reactant": "CCO.COC(=O)OCC1CCC1",
  "reactions_kcal_mol": [
    {
      "product": "CCOC(O)(OC)OCC1CCC1",
      "barrier": 40.6,
      "reaction_energy": 3.2,
      "error": 0.6,
      "type": "addition"
    }
  ]
}

* * *

{
  "reactant": "CP(F)C(N)S.CS/C(S)=C/Cl",
  "reactions_kcal_mol": [
    {
      "product": "CS[C@@](S)(CCl)S[C@@H](N)P(C)F",
      "barrier": 40.2,
      "reaction_energy": -20.3,
      "error": 2.2,
      "type": "addition"
    },
    {
      "product": "CS[C@@](S)(CCl)N[C@@H](S)P(C)F",
      "barrier": 60.1,
      "reaction_energy": -14.9,
      "error": 0.8,
      "type": "addition"
    }
  ]
}

* * *

{
  "reactant": "C#[N+][O-].COC(=O)OCC=O",
  "reactions_kcal_mol": [
    {
      "product": "COC1(OCC=O)OC=NO1",
      "barrier": 25.8,
      "reaction_energy": -19.3,
      "error": 0.8,
      "type": "[3+2] cycloaddition"
    },
    {
      "product": "C#N.COC1(OCC=O)OO1",
      "barrier": 66.0,
      "reaction_energy": 40.5,
      "error": 0.8
    }
  ]
}

* * *

{
  "reactant": "O=C(Cl)C1BO1",
  "reactions_kcal_mol": [
    {
      "product": "O=C=COBCl",
      "barrier": 8.5,
      "reaction_energy": -21.2,
      "error": 0.5
    },
    {
      "product": "ClC1=COBO1",
      "barrier": 15.7,
      "reaction_energy": -43.9,
      "error": 0.4,
      "type": "[1,3] shift of a group"
    },
    {
      "product": "O=BCC(=O)Cl",
      "barrier": 45.1,
      "reaction_energy": -46.4,
      "error": 2.1
    },
    {
      "product": "Cl.O=C=C1BO1",
      "barrier": 53.2,
      "reaction_energy": 42.1,
      "error": 0.5,
      "type": "loss of hydrogen chloride"
    }
  ]
}

* * *

{
  "reactant": "C=C(CN)OC.NN(O)/C=C/O",
  "reactions_kcal_mol": [
    {
      "product": "CO[C@@](C)(CN)[C@H](C=O)N(N)O",
      "barrier": 22.7,
      "reaction_energy": -32.4,
      "error": 0.8,
      "type": "addition"
    },
    {
      "product": "C=C(CN)OC.NN(O)C1CO1",
      "barrier": 61.5,
      "reaction_energy": 13.4,
      "error": 0.9
    }
  ]
}

* * *

{
  "reactant": "CCC(C=[N+](C)C)[N+](=O)[O-]",
  "reactions_kcal_mol": [
    {
      "product": "C[N+]1(C)CCC([N+](=O)[O-])C1",
      "barrier": 78.1,
      "reaction_energy": -13.4,
      "error": 0.8
    },
    {
      "product": "C.CCC(C#[N+]C)[N+](=O)[O-]",
      "barrier": 97.7,
      "reaction_energy": 24.3,
      "error": 0.7,
      "type": "loss of methane"
    }
  ]
}

* * *

{
  "reactant": "COC(=O)OCc1cccs1.P",
  "reactions_kcal_mol": [
    {
      "product": "COC(O)(P)OCc1cccs1",
      "barrier": 59.7,
      "reaction_energy": 13.3,
      "error": 0.8,
      "type": "addition"
    },
    {
      "product": "CO.O=C(P)OCc1cccs1",
      "barrier": 67.8,
      "reaction_energy": 8.6,
      "error": 0.8
    },
    {
      "product": "COC(OP)OCc1cccs1",
      "barrier": 71.1,
      "reaction_energy": 4.5,
      "error": 0.8,
      "type": "addition"
    },
    {
      "product": "COP.O=COCc1cccs1",
      "barrier": 76.8,
      "reaction_energy": 3.9,
      "error": 0.9
    },
    {
      "product": "COC=O.POCc1cccs1",
      "barrier": 77.2,
      "reaction_energy": 4.6,
      "error": 0.9
    }
  ]
}

* * *

{
  "reactant": "CCO.COC(=O)OCO",
  "reactions_kcal_mol": [
    {
      "product": "C=O.CCO.CO.O=C=O",
      "barrier": 28.6,
      "reaction_energy": 17.9,
      "error": 0.4
    },
    {
      "product": "CC=O.COC(O)OCO",
      "barrier": 52.7,
      "reaction_energy": 21.1,
      "error": 0.4
    },
    {
      "product": "C.CC=O.O=C(O)OCO",
      "barrier": 76.7,
      "reaction_energy": -2.5,
      "error": 0.4,
      "type": "loss of methane"
    }
  ]
}